Computed reactant, transition state and product (gas phase, no zero-point energy; from a machine-learned potential, ±2 kJ/mol)

O=C=C1CC1C=S → [O-]C1=C2CC2C=[S+]1 (ring closure (ring of 5))

Start (Å)
O 0.508 -2.880 -0.878
C 0.609 -1.761 -0.594
C 0.881 -0.495 -0.393
C 0.903 0.367 0.809
C 0.008 0.711 -0.375
C -1.454 0.613 -0.183
S -2.278 -0.700 0.276
H 0.394 0.020 1.698
H 1.777 0.986 0.960
H 0.334 1.544 -0.984
H -1.988 1.545 -0.359

Saddle point (Å), 54 kJ/mol above the start
O 0.204 -2.817 -0.331
C 0.064 -1.649 -0.360
C 0.830 -0.466 -0.549
C 1.037 0.303 0.679
C 0.036 0.801 -0.423
C -1.358 0.615 -0.196
S -1.925 -0.937 -0.100
H 0.617 -0.032 1.621
H 1.884 0.972 0.753
H 0.356 1.712 -0.908
H -2.052 1.446 -0.207

Product (Å), +45 kJ/mol from the start
O 0.170 -2.769 -0.253
C -0.110 -1.604 -0.327
C 0.766 -0.447 -0.505
C 1.113 0.222 0.691
C 0.007 0.848 -0.417
C -1.360 0.647 -0.235
S -1.835 -0.992 -0.141
H 0.787 -0.132 1.665
H 1.879 0.986 0.697
H 0.383 1.785 -0.792
H -2.108 1.407 -0.405

Changing bonds at start, saddle and product (Å; atoms numbered as listed): C2-S7 3.20, 2.13, 1.84


C=C1C=C(S)CC(O)O1 → CC(=O)/C=C(/S)CC=O

Start (Å)
C -0.327 1.800 1.844
C -0.005 0.895 0.913
C -0.745 0.732 -0.329
C -0.340 -0.130 -1.276
S -1.110 -0.370 -2.831
C 0.875 -0.979 -1.038
C 1.074 -1.155 0.459
O 0.122 -2.004 1.022
O 1.102 0.109 1.105
H 0.248 1.885 2.753
H -1.156 2.469 1.676
H -1.620 1.354 -0.461
H -1.995 0.627 -2.726
H 1.755 -0.504 -1.475
H 0.763 -1.962 -1.496
H 2.040 -1.595 0.683
H -0.751 -1.713 0.743

Saddle point (Å), 164 kJ/mol above the start
C -0.653 0.834 1.940
C 0.098 0.976 0.772
C -0.563 1.008 -0.539
C -0.215 0.039 -1.402
S -0.934 -0.188 -2.982
C 0.809 -1.015 -1.065
C 1.052 -1.157 0.428
O 0.092 -1.546 1.184
O 1.325 0.587 0.781
H -0.124 0.886 2.883
H -1.697 1.124 1.936
H -1.385 1.684 -0.729
H -1.664 0.932 -2.986
H 1.753 -0.779 -1.558
H 0.467 -1.982 -1.443
H 2.063 -1.444 0.715
H -0.492 -0.498 1.633

Product (Å), -5 kJ/mol from the start
C -0.541 1.850 1.846
C 0.080 0.835 0.922
C -0.734 0.458 -0.245
C -0.314 -0.382 -1.210
S -1.292 -0.844 -2.578
C 1.038 -1.036 -1.212
C 1.194 -2.056 -0.101
O 0.275 -2.623 0.429
O 1.185 0.366 1.148
H 0.141 2.071 2.660
H -0.777 2.763 1.297
H -1.724 0.891 -0.308
H -2.393 -0.160 -2.245
H 1.822 -0.290 -1.096
H 1.211 -1.561 -2.156
H 2.238 -2.282 0.170
H -1.478 1.459 2.244

Changing bonds at start, saddle and product (Å; atoms numbered as listed): C7-O9 1.42, 1.80, 2.73; O8-H17 0.96, 1.28, 4.80; C1-H17 3.71, 1.38, 1.09